Loss of acetylene, calculated (gas phase, no zero-point energy; products apart; closed-shell steps only; ±0.6 kcal/mol)

reaction energy, barrier in kcal/mol
- C=CN(C)C(=S)Cl → C#C.C/N=C(/S)Cl: 44, 69
- C=CC(C)C(C)=C=NC → C#C.C/C=C(C)\C=N\C: 28, 71
- C=CC(F)/C(C)=C(/C)CCC → C#C.CCCC(C)/C(C)=C/F: 39, 71
- C=CC(C)N=C=NC → C#C.C/C=N/C=N/C: 40, 75
- [BH3-]/[NH+]=C/CC=C → C#C.[BH3-][NH2+]C=C: 47, 76